Calculated reactions (gas phase, electronic energies; closed-shell steps only; from a machine-learned potential, ±0.03 eV)

# C=C(O/C(=C\C)OC)C(C)Cl

| product | barrier (eV) | kind |
|---|---|---|
| C#CC(C)Cl.CCC(=O)OC | 2.19 |  |
| C=C=C(C)Cl.CCC(=O)OC | 2.30 |  |
| C=CC(=C)O/C(=C\C)OC.Cl | 2.53 | loss of hydrogen chloride |
| C=CC(=O)OC.C=CC(C)Cl | 2.87 |  |

# CC(CNO)SC#CCl

| product | barrier (eV) | kind |
|---|---|---|
| C=CCNO.S=C=CCl | 1.86 |  |
| C/C=C\NO.S=C=CCl | 1.90 |  |
| CC(C=N)SC#CCl.O | 2.66 | loss of water |
| CC(NCO)SC#CCl | 3.63 |  |